Hydrogen shift: 6 computed examples (gas phase, electronic energies; closed-shell steps only; ±0.7 kcal/mol)

(reaction energy; kcal/mol)
O=c1cc(C(F)F)cc[nH]1>>Oc1cc(C(F)F)ccn1  0.0
CC(=O)c1cc[nH]c(=O)c1>>CC(=O)c1ccnc(O)c1  0.0
C=C(CC)C1=NNCN1C>>C=C(CC)[C-]1N=NC[NH+]1C  34.5
CO[C@H]1[C@H](C)CN[C@@H]1C>>CO[C@H]1[C-](C)C[NH2+][C@@H]1C  69.9
C[C@@H]1CNC[C@H](C)[C@H]1Cl>>C[C-]1C[NH2+]C[C@@H](C)[C@@H]1Cl  71.0
COc1cc(=O)cco1>>[CH2-]/[O+]=c1\cc(O)cco1  70.6